[1,2] hydrogen shift, calculated barrier (gas phase, electronic energies; closed-shell steps only; from a machine-learned potential)

barrier in kJ/mol
C/C(=N\N(C)C)C(C)(C)O → [CH2-][NH+](C)/N=C(\C)C(C)(C)O: 354 ± 3
O=C(O)C1=NC(CCl)SC1 → [O-]/C(O)=C1\CSC(CCl)=[NH+]1: 264 ± 3
O=C/C=C/C=[OH+] → [O+]#CC/C=C/O: 131 ± 1
CC(C)(CS)SO → CC(C)(CS)[SH]=O: 243 ± 2
[OH+]=C/C=C/C(F)F → O/C=C\C[C+](F)F: 131 ± 2
NC1=C(F)CC1=S → [NH2+]=C1C([S-])=CC1F: 387 ± 9
CC(=N)/C(Cl)=N\[SiH3] → CC(=N)[C-](Cl)[NH+]=[SiH2]: 275 ± 2
C=C(Br)C1=CCN=C1 → C=C(Br)C1=CCN[C]1: 325 ± 2
CC/C=N\C1CCOC1 → CC[C]NC1CCOC1: 340 ± 3
O=C1CNCC=N1 → [O-]C1=NCC=[NH+]C1: 173 ± 2